Calculated reactions (gas phase, no zero-point energy; reactants and products apart; ±0.7 kcal/mol)

O=C/[CH:2]=[CH:1]/CCO.[N+](=[CH2:3])=[N-:4]>>O=C[C@@H:2]1[C@@H:1](CCO)[N:4]=N[CH2:3]1
formed C1-N4, C2-C3
ΔE = -34.6 kcal/mol   barrier 14.1 kcal/mol

OCC/C=C/[CH:1]=[O:2].[N+](=[CH2:3])=[N-:4]>>OCC/C=C/[CH:1]1[O:2][N:4]=N[CH2:3]1
formed C1-C3, O2-N4
ΔE = -8.4 kcal/mol   barrier 15.8 kcal/mol

O=C/[CH:2]=[CH:1]/CCO.[N-]=[N+:4]=[CH2:3]>>N#[N:4].O=C[C@H:2]1[C@H:1](CCO)[CH2:3]1
broken C3-N4; formed C1-C3, C2-C3
ΔE = -64.8 kcal/mol   barrier 18.9 kcal/mol

OCC/C=C/[CH:1]=[O:2].[N+](=[CH2:3])=[N-:4]>>OCC/C=C/[CH:1]1[O:2][CH2:3]N=[N:4]1
formed C1-N4, O2-C3
ΔE = -20.4 kcal/mol   barrier 21.1 kcal/mol

C=[N+]=[N-:3].O=C/[CH:2]=[CH:1]/CCO>>C=N[N:3]1[C@@H:1](CCO)[C@@H:2]1C=O
formed C1-N3, C2-N3
ΔE = -3.5 kcal/mol   barrier 26.0 kcal/mol

C=[N+]=[N-:2].O=C/C=C/[CH2:1]CO>>C=N[NH:2][CH:1](/C=C/C=O)CO
broken C1-H3; formed C1-N2, H3-N2
ΔE = -15.3 kcal/mol   barrier 50.9 kcal/mol

CC(=O)O/[CH:1]=C/C=[O:2].C[NH:3]C>>CC(=O)O[CH:1](/C=C\[OH:2])[N:3](C)C
broken N3-H4; formed C1-N3, O2-H4
ΔE = -18.3 kcal/mol   barrier 10.2 kcal/mol

CC(=O)O/[CH:1]=[CH:2]/C=O.C[NH:3]C>>CC(=O)O[CH2:1][CH:2](C=O)[N:3](C)C
broken N3-H4; formed C1-H4, C2-N3
ΔE = -13.7 kcal/mol   barrier 47.1 kcal/mol

CC(=O)O/[CH:1]=C/C=[O:2].CN[CH3:3]>>CN[CH2:3][CH:1](/C=C\[OH:2])OC(C)=O
broken C3-H4; formed C1-C3, O2-H4
ΔE = -22.2 kcal/mol   barrier 58.7 kcal/mol

C[NH:3]C.O=C/C=C/O[C:1](=O)[CH3:2]>>C[N:3](C)[C:1](=O)O/C=C/C=O.[CH4:2]
broken C1-C2, N3-H4; formed C1-N3, C2-H4
ΔE = -9.5 kcal/mol   barrier 73.1 kcal/mol